Easiest calculated reactions found for CN(C)/C=C/CO, by partner (electronic energies, gas phase; reactants and products apart; closed-shell steps only; ±3 kJ/mol)

| partner | products | barrier (kJ/mol) | reaction energy (kJ/mol) |
|---|---|---|---|
| hydrogen fluoride | CN(C)C(F)CCO | 98 | -75 |
| boron trifluoride | C=CN(C)C.C=[O+][B-](F)(F)F | 258 | 48 |
| hydrazine | CN(C)CC(CO)NN | 298 | -67 |
| hydrogen chloride | CN(C)C(Cl)CCO | 15 | -90 |
| N,N-dimethylvinylamine | CC(OC/C=C/N(C)C)N(C)C | 146 | -68 |
| water | CN(C)C(O)CCO | 163 | -55 |
| dimethylamine | CN(C)C(CCO)N(C)C | 215 | -57 |
| cyclopentadiene | CN(C)[C@@H]1[C@@H](CO)[C@H]2C=C[C@@H]1C2 | 104 | -92 |
| methyl vinyl ether | COCCC(/C=C/O)N(C)C | 191 | -69 |
| ammonia | CN(C)C(N)CCO | 226 | -55 |
| trimethylamine | CN(C)CC([CH-][NH+](C)C)CO | 312 | 148 |